Lowest calculated barriers found (gas phase, electronic energies; products apart)

Reactant: ONC1O[SiH2]1
Product: [O-]/[NH+]=C\[SiH2]O
Reaction energy: -152 ± 1 kJ/mol
Barrier: 20 ± 1 kJ/mol

Reactant: ONC1O[SiH2]1
Product: N=CO[SiH2]O
Reaction energy: -451 ± 1 kJ/mol
Barrier: 74 ± 2 kJ/mol

Reactant: ONC1O[SiH2]1
Product: O/N=C\[SiH2]O
Reaction energy: -178 ± 1 kJ/mol
Barrier: 171 ± 2 kJ/mol

---

Reactant: CC1OC(=O)OC1=O
Product: CC1OC1=O.O=C=O
Reaction energy: 102 ± 1 kJ/mol
Barrier: 204 ± 1 kJ/mol

Reactant: CC1OC(=O)OC1=O
Product: C=CC(=O)OC(=O)O
Reaction energy: 45 ± 1 kJ/mol
Barrier: 317 ± 1 kJ/mol

Reactant: CC1OC(=O)OC1=O
Product: Cc1oc(=O)oc1O
Reaction energy: 94 ± 1 kJ/mol
Barrier: 366 ± 1 kJ/mol

Reactant: CC1OC(=O)OC1=O
Product: CC(=O)C(=O)OC=O
Reaction energy: 98 ± 1 kJ/mol
Barrier: 402 ± 1 kJ/mol

Reactant: CC1OC(=O)OC1=O
Product: CC(=O)OC(=O)C=O
Reaction energy: 92 ± 1 kJ/mol
Barrier: 455 ± 1 kJ/mol

---

Reactant: CO/N=C/[BH-](C)[O+]1CC1C(F)Cl
Product: CO/N=C/B(C)O[C@H](C)[C@H](F)Cl
Reaction energy: -290 ± 4 kJ/mol
Barrier: 156 ± 4 kJ/mol

Reactant: CO/N=C/[BH-](C)[O+]1CC1C(F)Cl
Product: CO/N=C/B(C)OCCC(F)Cl
Reaction energy: -287 ± 4 kJ/mol
Barrier: 175 ± 4 kJ/mol

Reactant: CO/N=C/[BH-](C)[O+]1CC1C(F)Cl
Product: CC[C@H](OB/C=N/OC)[C@@H](F)Cl
Reaction energy: -246 ± 4 kJ/mol
Barrier: 224 ± 4 kJ/mol